Computed reactions, easiest found (electronic energies, gas phase; reactants and products apart; ±0.6 kcal/mol)

Start: CSC1=CNS1.NC[Si]1(N)CN1

| product | barrier (kcal/mol) | reaction energy (kcal/mol) |
|---|---|---|
| CN[Si](N)(CN)N1C=C(SC)S1 | 8.3 | -66.8 |
| CS[C@@]1(N[Si@]2(CN)CN2)CNS1 | 59.5 | -16.4 |

Start: N=C1CCN2CC=C12

| product | barrier (kcal/mol) | reaction energy (kcal/mol) |
|---|---|---|
| C=CC1=NCCC1=N | 20.7 | -32.2 |
| NC1=C2C=CN2CC1 | 76.9 | 7.5 |
| C#CC(=N)CCN=C | 82.9 | 9.1 |
| CCN1CC=C1C#N | 92.9 | -8.4 |

Start: C=NC(C)/N=C/C(=C)C

| product | barrier (kcal/mol) | reaction energy (kcal/mol) |
|---|---|---|
| C/C=N/C.C=C(C)C#N | 44.8 | 2.5 |
| C=N[C@@H](C)N[C@@H]1CC1=C | 58.2 | 32.0 |
| CC1=C=NC(C)NCC1 | 76.6 | 10.0 |